Computed reactions, easiest found (gas phase, no zero-point energy; closed-shell steps only; ±0.4 kcal/mol)

Start: CC#CCC(C)COC

| product | barrier (kcal/mol) | reaction energy (kcal/mol) |
|---|---|---|
| CC#CC(CC)COC | 130.2 | 1.5 |